Loss of hydrogen chloride, calculated (electronic energies, gas phase; products apart; closed-shell steps only)

barrier, reaction energy in kJ/mol
OC1C=CCCCN1Cl | Cl.OC1C=CCCC=N1 | 231 ± 9 | -48 ± 3
O[C@@]1(Cl)C=CC[C@H]1Br | Cl.O=C1C=CCC1Br | 102 ± 2 | 22 ± 2
C=C=C=NC(C)(Cl)SCC | C=C=C=NC(=C)SCC.Cl | 159 ± 3 | 61 ± 3
C[C@@H]1CC[C@@](N)([C@H](N)Cl)O1 | C[C@@H]1CC[C@@](N)(C=N)O1.Cl | 141 ± 3 | 84 ± 3
CCC(Cl)(CCC[SiH3])OC | CC/C(=C/CC[SiH3])OC.Cl | 152 ± 3 | 90 ± 3
C=C=C(NC)C(O)Cl | C#C/C(=C/O)NC.Cl | 161 ± 3 | 71 ± 2
CC1=NC(=O)C(Cl)(Cl)NC1 | CC1=NC(=O)C(Cl)=NC1.Cl | 109 ± 3 | 31 ± 3
C=C(C)CC1=NC1Cl | C=C(C)/C=C1C=N/1.Cl | 208 ± 2 | 119 ± 2
C=C1CNCCC1(Cl)/N=C\F | C=C1CNCC=C1/N=C\F.Cl | 180 ± 3 | 51 ± 3
CCCCC(O)Cl | CCCCC=O.Cl | 138 ± 2 | 48 ± 2
N/C(Cl)=C1/O[C@@H](O)[C@H]1F | Cl.N=C=C1O[C@@H](O)[C@H]1F | 215 ± 3 | 125 ± 3
C=C(C)CC1=NC1Cl | C=C(C)/C=C1C=N\1.Cl | 213 ± 2 | 119 ± 2